Computed reactions and their energies (gas phase, electronic energies; products apart; closed-shell steps only; ±2 kJ/mol)

Reactions of CN1CPC1

| product | reaction energy (kJ/mol) |
|---|---|
| C=NC.C=P | 84 |
| CN1C=PC1.[H][H] | 115 |

Reactions of C=C1NCNC1N

| product | reaction energy (kJ/mol) |
|---|---|
| C=C1C=NCN1.N | 24 |
| C=NC(N)C(C)=N | 19 |
| C=C(C=N)NCN | 8 |
| C=NC(=C)C(N)N | 44 |
| C=NC(N)C(=C)N | 32 |